Loss of hydrogen bromide, calculated barrier and reaction energy (gas phase, electronic energies; products apart; closed-shell steps only; from a machine-learned potential)

(barrier, reaction energy; kJ/mol)
C[C@@]1(O)CCS[C@@]1(S)Br | Br.CC1(O)CCSC1=S | 105 ± 3 | 16 ± 3
CC1([C@@H](F)[C@H](O)Br)CC1 | Br.CC1(C(F)C=O)CC1 | 141 ± 3 | 61 ± 3
C#C[C@@](C)(F)O[C@H](C)Br | Br.C#CC(C)(F)OC=C | 171 ± 3 | 103 ± 3
C=C=C(O[SiH2]C)C(C)Br | Br.C#C/C(=C\C)O[SiH2]C | 189 ± 3 | 82 ± 3
C/C(Br)=C(C)/C=C\O | Br.C=C=C(C)/C=C\O | 260 ± 2 | 124 ± 3
COCOSBr | Br.C1OCSO1 | 274 ± 9 | 41 ± 2